Partners for CS(=O)CF: lowest calculated barriers found (gas phase, electronic energies; reactants and products apart; closed-shell steps only)

| partner | products | barrier (kJ/mol) | reaction energy (kJ/mol) |
|---|---|---|---|
| ozone | CS1(=O)(CF)OOO1 | 30 ± 5 | -46 ± 3 |
| phosphaethene | C[S+](CF)CP[O-] | 73 ± 2 | -72 ± 2 |
| borane | BF.CS(C)=O | 161 ± 2 | -253 ± 2 |
| N,N-dimethylvinylamine | [CH2-][S+](CF)OC(C)N(C)C | 161 ± 3 | +41 ± 3 |
| acetic acid | [CH2-][S+](CF)OC(C)(O)O | 181 ± 3 | +123 ± 3 |
| vinyl alcohol | [CH2-][S+](CF)OC(C)O | 221 ± 3 | +17 ± 3 |
| hydrogen fluoride | CSO.FCF | 230 ± 2 | -12 ± 2 |
| hydrazine | CS(=O)CNN.F | 231 ± 2 | -50 ± 2 |